Calculated reactions and barriers (electronic energies, gas phase; closed-shell steps only; from a machine-learned potential, ±1.1 kcal/mol)

O=c1cc(-c2ccc(Cl)cc2)[nH:1]c(=O)[nH:2]1 → O=C1C=C(c2ccc(Cl)cc2)[N:1]=C([O-])[NH2+:2]1 (hydrogen shift): broken N1–H3; formed N2–H3; barrier 82.4 kcal/mol; ΔE = +43.2 kcal/mol

O=c1[nH]c(-c2ccc(Cl)cc2)[cH:1]c(=O)[nH:2]1 → O=C1[CH2:1]C(c2ccc(Cl)cc2)=[NH+]C([O-])=[N:2]1 (hydrogen shift): broken N2–H3; formed C1–H3; barrier 84.7 kcal/mol; ΔE = +41.6 kcal/mol